Computed reactions, easiest found (gas phase, no zero-point energy; products apart; closed-shell steps only; from a machine-learned potential)

product, barrier, reaction energy (kcal/mol)

CCC1(CBr)CCNC1
CCC1(CBr)[CH-]C[NH2+]C1	73.0 ± 0.6	65.8 ± 0.7  (hydrogen shift)
CCNC/C(=C\Br)CC	89.0 ± 2.1	16.8 ± 0.6
C=NCCC(CC)CBr	104.6 ± 0.7	13.9 ± 0.6
CCC1(CBr)C=NCC1.[H][H]	106.4 ± 0.6	26.1 ± 0.6  (loss of hydrogen)
C=NCC(C)(CC)CBr	107.9 ± 0.7	11.6 ± 0.6
CC/C(=C\Br)CCNC	119.1 ± 2.2	18.5 ± 0.6
NC(C(=O)CO)N(O)S
NC(N=S)C(=O)CO.O	41.9 ± 0.6	-5.7 ± 2.1  (loss of water)
N/C=C(/O)CO.O=NS	43.3 ± 0.6	28.0 ± 0.6
N/C=N/S.O=C(O)CO	48.3 ± 0.6	-39.4 ± 0.6
NC(N=O)C(=O)CO.S	56.0 ± 0.7	16.7 ± 0.6  (loss of hydrogen sulfide)
CC[C@@H](O)[C@H](C)CC#N
CC/C=C(/C)CC#N.O	71.7 ± 0.6	14.1 ± 0.6  (loss of water)
C=C=N.C=CC(O)CC	75.2 ± 0.7	52.8 ± 0.6
CC[C@H]1ON[C]C[C@H]1C	83.0 ± 0.6	70.7 ± 0.6
CC.CC(C=O)CC#N	91.7 ± 0.7	14.5 ± 0.6  (loss of ethane)
CCC=O.CCCC#N	91.8 ± 0.6	14.5 ± 0.6
CC[C@@H](O)[C@H](C)C=C=N	95.4 ± 0.6	28.3 ± 0.6